Calculated barriers (electronic energies, gas phase; ±1.3 kJ/mol)

Reactant: C=C1CCC1C#CO
Product: C[C@@]12CC[C@@H]1C2=C=O
Barrier: 151 kJ/mol

Reactant: C=C1CCC1C#CO
Product: C#CCCC=C=CO
Barrier: 218 kJ/mol

Reactant: C=C1CCC1C#CO
Product: C=C1CCC1C=C=O
Barrier: 246 kJ/mol